Hydrogen shift: 7 computed examples (gas phase, no zero-point energy; closed-shell steps only; ±0.6 kcal/mol)

barrier, reaction energy in kcal/mol
OC1=[NH+][CH-]NCC1 → OC1CCN=CN1: 21, -47
CO[C@H]1O[C@@H](N)C=CB1C → COC1OC(=[NH2+])C=C[BH-]1C: 36, 8
FC1=C2NC(Cl)=NOC2CC1 → FC1=C2[N-]C(Cl)=N[OH+]C2CC1: 61, 41
CN1CNN=C1C(C)(C)Br → CN1C=[NH+][N-]C1C(C)(C)Br: 64, 23
CC1NC(=N)CC1=O → CC1[NH2+]C(=N)C=C1[O-]: 69, 30
F[C@@]12C[C@@H](CON1)C2 → F[C@]12[CH-][C@H](CO[NH2+]1)C2: 76, 73
C[C@H]1OC[C@@H]2CCN21 → CC1OCC2[CH-]C[NH+]21: 90, 68